Calculated relative energies of isomers, kcal/mol (electronic energies, gas phase; best shapes found; machine-learned potential, ±0.6 kcal/mol)

COCC(C)C=N  0.0
COC/C(C)=C\N  1.0
C=CCC(N)OC  1.4
COCCCC=N  1.5
C=C(CN)COC  7.0
COC[C@@H]1C[C@@H]1N  12.0
COC[C@@H]1[CH-][C@@H]1[NH3+]  78.1

O=C1OC/C(=C/SS)C1=O  0.0
O=C1OCC(C2SS2)C1=O  0.8
O=CC(=O)/C(C=O)=C\SS  17.1

OC(=S)N1CC=NC1  0.0
C=NC1CNC(=S)O1  10.5
C=NC(O)CN=C=S  19.4
C=NC1CN=C(S)O1  20.2
OC1C=NC(=S)CN1  22.6
C=NC(=S)C/N=C/O  27.7
C=NC(=S)C/N=C\O  29.4
C=NC1(O)CN1C=S  48.3

C/N=C(\F)C(C)CO  0.0
CN/C(F)=C(\C)CO  13.9
CN[C@@H](F)[C@]1(C)CO1  19.2

CC(C)(Cl)C1CCO[SiH2]CC1  0.0
CC(C)(Cl)[C@@H]1CC[C@H](O[SiH3])C1  4.5
CC(C)(Cl)[C@H]1C[C@@H](O)[C@@H]([SiH3])C1  27.8
CC(C)(Cl)C(CC=O)CC[SiH3]  36.2

C/C(F)=N/CCF  0.0
CC(F)(F)N1CC1  9.9
CC(F)(F)[NH+]1[CH-]C1  68.3